Calculated relative energies of isomers, kcal/mol (electronic energies, gas phase; best shapes found; machine-learned potential, ±0.6 kcal/mol)

| isomer | energy |
|---|---|
| CCCC1CNC=N1 | 0.0 |
| CCCC1CN=CN1 | 0.5 |
| C[C@H]1C=N[C@@H](CN)C1 | 1.9 |
| C[C@@H]1C[C@@H]2CN[C@H]1N2 | 3.9 |
| CN[C@H]1NC=C[C@H]1C | 13.3 |
| C[C-]1C[C@@H]2CN[C@H]1[NH2+]2 | 75.8 |
| C[C@@H]1[CH-][C@@H]2CN[C@H]1[NH2+]2 | 77.3 |

---

| isomer | energy |
|---|---|
| CC1CN=C(N)C1 | 0.0 |
| C=C(C)CC(=N)N | 11.8 |
| CC1(C)CC(N)=N1 | 17.7 |

---

| isomer | energy |
|---|---|
| C=N/C(C)=N/C(=S)/C(N)=N/C | 0.0 |
| C=NC(=C)/N=C(S)\C(N)=N\C | 12.6 |
| C=[NH+]C(=C)/N=C([S-])\C(N)=N\C | 24.0 |

---

| isomer | energy |
|---|---|
| CC(C=O)[N+](=O)O | 0.0 |
| C[C@@H]1[C@@H](O)O[N+]1=O | 0.3 |
| O=[N+](O)[C@@H]1C[C@H]1O | 23.6 |

---

| isomer | energy |
|---|---|
| CB1OC=C(C)CCO1 | 0.0 |
| CB1CC(C=O)CCO1 | 18.9 |
| CB1OCCC1(C)C=O | 19.4 |
| CBOC/C=C(/C)C=O | 46.0 |

---

| isomer | energy |
|---|---|
| C/N=N/C(F)CC=O | 0.0 |
| C/N=N/C(F)/C=C\O | 4.9 |
| CN1NC(F)C=CO1 | 27.0 |